Calculated barriers (gas phase, electronic energies; from a machine-learned potential)

Reactions of CCO/C(OC)=C(/C)Cl

| product | barrier (kcal/mol) |
|---|---|
| C=C.COC(=O)C(C)Cl | 37.2 ± 0.6 |
| CCC(C)(Cl)C(=O)OC | 66.2 ± 2.1 |
| C=C=C(OC)OCC.Cl | 77.1 ± 0.6 |


Reactions of Nc1nc(=O)[nH]cc1-c1ccc(Cl)cc1

| product | barrier (kcal/mol) |
|---|---|
| Nc1nc(O)ncc1-c1ccc(Cl)cc1 | 36.9 ± 1.1 |
| Nc1[nH]c(=O)ncc1-c1ccc(Cl)cc1 | 74.0 ± 1.1 |
| N=C1N=C([O-])[NH+]=CC1c1ccc(Cl)cc1 | 82.7 ± 1.1 |


Reactions of Nc1nc(=O)[nH]cc1Cl

| product | barrier (kcal/mol) |
|---|---|
| Nc1nc(O)ncc1Cl | 36.5 ± 0.7 |
| N=c1[nH]c(=O)[nH]cc1Cl | 44.6 ± 0.6 |
| Nc1[nH]c(=O)ncc1Cl | 72.8 ± 0.6 |
| N=CC(Cl)C(=N)N=C=O | 85.0 ± 0.6 |
| N=C=NC(=O)N/C=C/Cl | 107.9 ± 0.7 |